Calculated barriers for different R in [R]c1ccco1 with ammonium (hydrogen transfer between molecules) (gas phase, electronic energies; relative to the pair in contact; products in contact; lowest routes found)

R = mercapto: Sc1ccco1.[NH4+] → N.[SH+]=C1C=CCO1

| R | barrier (eV) | reaction energy (eV) |
|---|---|---|
| hydroxy | 0.40 ± 0.02 | -0.09 ± 0.02 |
| fluoro | 0.58 ± 0.02 | +0.33 ± 0.02 |
| 4-chlorophenyl | 0.61 ± 0.04 | +0.17 ± 0.04 |
| mercapto | 0.65 ± 0.02 | +0.25 ± 0.02 |
| isopropyl | 0.65 ± 0.03 | +0.36 ± 0.03 |
| hydroxymethyl | 0.68 ± 0.03 | +0.04 ± 0.02 |
| 4-pyridyl | 0.68 ± 0.04 | +0.38 ± 0.04 |
| bromo | 0.72 ± 0.02 | +0.49 ± 0.02 |
| H | 0.77 ± 0.02 | +0.64 ± 0.02 |
| trimethylsilyl | 0.77 ± 0.03 | +0.49 ± 0.03 |
| silyl | 0.80 ± 0.02 | +0.62 ± 0.02 |
| dimethylphosphino | 0.94 ± 0.03 | +0.44 ± 0.03 |
| acetoxy | 1.06 ± 0.03 | +0.71 ± 0.03 |